Isomers, calculated energies in kcal/mol (gas phase, electronic energies; best shapes found; from a machine-learned potential, ±0.6 kcal/mol)

O=C1SCCC1CF < O=C1SCCCC1F < OC1=C(CF)CCS1 < C=CC(CF)C(=O)S < C=CC(CF)C(O)=S < O=C=C(CF)CCS < O=CC(CF)CC=S
0.0, 6.0, 18.8, 23.2, 26.1, 31.5, 31.9

CC(=O)OCCCCO < C[C@@]1(O)OCC[C@@H]1CO < CC(=O)C(CO)CCO < C/C(O)=C(\CO)CCO < C=C(O)C(CO)CCO
0.0, 4.2, 9.6, 23.8, 23.9